Computed reactions, easiest found (gas phase, electronic energies)

reaction, reaction energy, barrier (kJ/mol)
BC(/C=N/C)N=C -> B/C(=C\NC)N=C | -50 ± 2 | 139 ± 2
NC1=NC[SiH2]N=C1C=C=S -> NC1=C(C=C=S)N[SiH2]C=N1 | 10 ± 3 | 208 ± 3
NC1=NC[SiH2]N=C1C=C=S -> N=C1[N-]C[SiH2]N=C1CC#[S+] | 235 ± 9 | 258 ± 9
NC1=NC[SiH2]N=C1C=C=S -> NC1=[N+]=C[SiH2]N=C1/C=C/[S-] | 69 ± 3 | 264 ± 3
NC1=NC[SiH2]N=C1C=C=S -> NC1=NC[SiH-]N/C1=C\C#[S+] | 99 ± 9 | 279 ± 3
NC1=NC[SiH2]N=C1C=C=S -> NC1=[NH+]C[SiH2]N=C1C#C[S-] | 56 ± 3 | 350 ± 3